Computed reactions and their energies (electronic energies, gas phase; products apart, ions in contact; closed-shell steps only; from a machine-learned potential)

Reactions of CNC1OSN=C(C)C=C1C
→ CN/C=C(C)/C=C(/C)N=S=O: reaction energy 0.2 ± 0.8 kcal/mol
→ CNc1os[nH]c(C)cc1C: reaction energy 1.8 ± 0.8 kcal/mol
→ CNC(=O)/C(C)=C\C(C)N=S: reaction energy 3.6 ± 2.1 kcal/mol

Reactions of N#CC1(N)ONCSC1=S
→ N=C=C(N)C(=S)SCN=O: reaction energy 31.1 ± 0.7 kcal/mol
→ N#CC(=N)C(=S)SCNO: reaction energy 5.2 ± 0.7 kcal/mol
→ N#CC(N)(O)C(=S)SC=N: reaction energy -28.0 ± 0.7 kcal/mol
→ N#C[C@@]1(N)O[C@H](N)SC1=S: reaction energy -44.2 ± 0.7 kcal/mol

Reactions of CC1=[O+][C@@H](C)[C@H](C)C1
→ C.CC1=[O+]C(C)C=C1: reaction energy 16.0 ± 0.3 kcal/mol
→ C/C=[O+]/[C@@]1(C)C[C@H]1C: reaction energy 41.5 ± 0.3 kcal/mol

Reactions of NC(=C=O)/C=N/SCF
→ NC1=CN(SCF)C1=O: reaction energy 4.1 ± 0.6 kcal/mol
→ [NH-]C(=C=O)/C=[NH+]/SCF: reaction energy 32.9 ± 0.7 kcal/mol
→ FC=S.N=CC(N)=C=O: reaction energy 12.2 ± 0.6 kcal/mol
→ N=C(C=O)/C=N/SCF: reaction energy -4.4 ± 0.6 kcal/mol

Reactions of CCC(C)(O)NCF
→ C=NC(C)(O)CC.F: reaction energy 15.7 ± 0.6 kcal/mol
→ CCC(C)=O.NCF: reaction energy 9.0 ± 0.6 kcal/mol
→ CC/C(C)=N\CF.O: reaction energy 17.5 ± 0.6 kcal/mol
→ CC/C(C)=N/CF.O: reaction energy 16.9 ± 0.6 kcal/mol
→ C.CCC(=O)NCF: reaction energy -2.4 ± 0.6 kcal/mol
→ C=C(O)CC.NCF: reaction energy 20.7 ± 0.6 kcal/mol
→ CC.CC(=O)NCF: reaction energy 0.1 ± 0.6 kcal/mol

Reactions of CB(OCO)C(C)(C)C
→ C=O.CB(O)C(C)(C)C: reaction energy 13.5 ± 0.6 kcal/mol
→ C=C(C)C.CBOCO: reaction energy 27.7 ± 0.6 kcal/mol
→ CB1OC1O.CC(C)C: reaction energy 34.9 ± 0.6 kcal/mol
→ CB1OCCC1(C)C.O: reaction energy -3.0 ± 0.6 kcal/mol
→ CC(C)(C)B1COCO1.[H][H]: reaction energy 30.9 ± 0.6 kcal/mol

Reactions of C/C(=C\N)CCN
→ C[C@@H]1CCN[C@H]1N: reaction energy -9.8 ± 0.5 kcal/mol
→ C=C/C(C)=C/N.N: reaction energy 9.7 ± 0.5 kcal/mol

Reactions of CC1=C(C#CF)NC1
→ C=C(C)C(=N)C#CF: reaction energy -18.9 ± 0.6 kcal/mol
→ C=C1CNC1=C=CF: reaction energy -14.7 ± 0.6 kcal/mol
→ CC1=CNC1=C=CF: reaction energy -9.8 ± 0.6 kcal/mol
→ FC#C[C@@]12C[C@@H]1CN2: reaction energy 12.0 ± 0.6 kcal/mol

Reactions of C[C@@H](F)N(C)[C@](O)(F)CS
→ CC(F)N(C)C(=O)CS.F: reaction energy -3.2 ± 0.7 kcal/mol
→ CC(F)N(C)/C(F)=C/S.O: reaction energy 20.4 ± 0.7 kcal/mol
→ CC(F)N(C)C(=O)F.CS: reaction energy -4.2 ± 0.7 kcal/mol

Reactions of PN1CCC(PCl)=CS1
→ [PH2]#[N+]CC/C(=C\[S-])PCl: reaction energy 52.9 ± 2.1 kcal/mol
→ ClPC12CCN(P1)SC2: reaction energy -10.0 ± 0.6 kcal/mol
→ P/N=C/CC(C=S)PCl: reaction energy 4.7 ± 0.6 kcal/mol
→ P/N=C\CC(C=S)PCl: reaction energy 11.6 ± 0.6 kcal/mol

Reactions of CCN(C#N)[C@@H](F)[C@@H](C)O
→ C=C.C[C@@H](O)[C@H](F)N=C=N: reaction energy 25.4 ± 0.7 kcal/mol
→ CCN1C(=N)O[C@H](C)[C@@H]1F: reaction energy -20.2 ± 0.7 kcal/mol
→ C=CC(F)N(C#N)CC.O: reaction energy 15.6 ± 0.7 kcal/mol
→ C/C(O)=C/F.CCNC#N: reaction energy 20.4 ± 0.7 kcal/mol
→ CC=O.CCN(C#N)CF: reaction energy 16.0 ± 0.7 kcal/mol

Reactions of FC1CCCSC1
→ C1=CSCCC1.F: reaction energy 13.9 ± 0.5 kcal/mol
→ C1=CCSCC1.F: reaction energy 16.4 ± 0.5 kcal/mol
→ C=CCC(F)CS: reaction energy 22.1 ± 0.5 kcal/mol
→ CC(F)CCC=S: reaction energy 17.7 ± 0.5 kcal/mol
→ FCC1CCSC1: reaction energy 5.5 ± 0.5 kcal/mol
→ C[C@@H]1C[C@H](F)CS1: reaction energy 2.3 ± 0.5 kcal/mol